Calculated barriers (gas phase, no zero-point energy; relative to separate molecules; closed-shell steps only; from a machine-learned potential)

product, barrier (kcal/mol)

CNCC#CC(=O)C=O
CNCC#C[C]O.[C-]#[O+]	60.2 ± 0.6
CNC=C=C=C(O)C=O	61.1 ± 0.6
CN1C/C1=C\C(=O)C=O	87.8 ± 0.7

---

C=P(C)(C)C.O=C/C=C/CCl
CP1(C)(C)CC(CCl)C1C=O	4.1 ± 0.8

---

C=CO.CC#CCN
C/C=C(\CN)CC=O	27.9 ± 0.6
C=C=C(CN)C(C)O	35.3 ± 0.6
C=C=C(C)CC(N)O	52.9 ± 0.6
CC#CCNCCO	59.4 ± 0.6

---

C=C(C)C(=O)C(F)CC
C=C(C)C(=O)/C=C/C.F	62.4 ± 0.6
C=C1C[C@@]1(O)[C@H](F)CC	67.1 ± 2.1
C=C(C)/C(O)=C(\F)CC	68.8 ± 0.6
C=C1C[C@@]1(O)[C@@H](F)CC	71.5 ± 2.1
CC1(C)CCC(F)C1=O	76.1 ± 2.1
C[C@@H]1[C@@H](F)C(=O)C1(C)C	97.8 ± 0.7
C[C@@H]1CCC[C@H](F)C1=O	98.0 ± 0.6

---

NCCc1ccccc1.O=[N+]([O-])O
O=NO.[O-][NH2+]CCc1ccccc1	49.0 ± 0.9

---

Br.O=C/C=C/c1ccncc1
OC(Br)/C=C/c1ccncc1	14.5 ± 0.8
O/C=C/C(Br)c1ccncc1	28.9 ± 2.1
O=CCC(Br)c1ccncc1	36.2 ± 0.8
O=C/C=C/C1(Br)C=CN=CC1	42.8 ± 0.8
O=CC(Br)Cc1ccncc1	43.3 ± 0.8
O=CC(Br)/C=C1\C=CN=CC1	46.4 ± 0.8

---

C=CO.O=C/C=C\C1CCC1
O=CCC(CC=O)C1CCC1	21.1 ± 0.5

---

C=N/C=N/CN.CC(O)C(=N)S
CC(O)C(=N)SC/N=C\NCN	-0.9 ± 0.8
C/N=C\N(CN)CC(O)C(=N)S	64.5 ± 0.8
CC(O)CN/C=N/CN.N#CS	80.4 ± 0.8

---

CNC.CO/C=C/C=O
COC(/C=C\O)N(C)C	9.6 ± 0.6
CNCC(/C=C\O)OC	50.8 ± 0.7

---

CC(C)(C)/C=C\C=O
CC1(C)CC1/C=C\O	57.0 ± 0.4
CC1C=COC1(C)C	64.6 ± 0.3
CC(C)(C)C=C=CO	70.0 ± 0.3
CO/C=C\C=C(C)C	73.3 ± 0.3
C=C(C)C.C=CC=O	75.0 ± 2.0
C.CC(C)=CC=C=O	81.0 ± 0.4
CC1(C)CC1CC=O	86.1 ± 2.0
C=CC(C)(C)CC=O	97.6 ± 0.3

---

O=C/C=C/C1CCC1.Oc1ccccc1
O=C[C@@H]1[C@H]2C=C[C@](O)(C=C2)[C@H]1C1CCC1	37.4 ± 0.6

---

Br.CC#CCN
C/C=C(/Br)CN	32.3 ± 0.5
C/C(Br)=C\CN	34.5 ± 0.4
C=C=CC[NH3+].[Br-]	42.7 ± 0.4